[1,5] hydrogen shift: 10 computed examples (gas phase, no zero-point energy; closed-shell steps only)

barrier, reaction energy in eV
C=C(O)C1=C(S)CC1 → C/C(O)=C1/CCC1=S: 0.91 ± 0.02, -0.38 ± 0.02
O=C=CC1=CN=NC1 → O=C=Cc1cn[nH]c1: 1.32 ± 0.02, -1.01 ± 0.02
COCC(S)=C=C=O → COCC(=S)C#CO: 2.07 ± 0.02, 0.84 ± 0.02
CC=C=C=C(C)/C=C/OC → C=C(C#CCC)/C=C/OC: 2.73 ± 0.02, -0.29 ± 0.02
C=C(OCSC)C1=CC1 → CSCOC(C)=C1C=C1: 2.81 ± 0.03, 0.48 ± 0.03
C=C(C)C1=C(CCO)C1 → CC(C)=C1C=C1CCO: 2.96 ± 0.02, 0.40 ± 0.02
CC1=C(C(N)=O)CCC1 → CC1=CCC/C1=C(\N)O: 3.35 ± 0.03, 0.96 ± 0.03
FCCc1ccco1 → FC/C=C1\C=CCO1: 3.89 ± 0.03, 0.64 ± 0.02
CC1=C2C(=NC2C)CN1 → CC1=NCC2=C1C(C)N2: 3.90 ± 0.03, -0.13 ± 0.03
FC(Cl)Cc1ccc(Cl)cc1 → FC(Cl)C=C1C=CC(Cl)C=C1: 4.44 ± 0.03, 1.26 ± 0.03